Calculated reactions, lowest barriers found (gas phase, no zero-point energy; from a machine-learned potential, ±2 kJ/mol)

reaction, barrier, reaction energy (kJ/mol)
CC1=C(S)C=CC1 >> CC1C=CC=C1S  126  9
CC1=C(S)C=CC1 >> CC1CC=CC1=S  213  -19